Calculated reactions, lowest barriers found (gas phase, electronic energies; products apart; closed-shell steps only; from a machine-learned potential)

Reactant: OCC(CO)c1ccc(Cl)cc1
Product: C=O.OC/C=C1/C=CC(Cl)=CC1
Barrier: 264 ± 4 kJ/mol
Reaction energy: +214 ± 4 kJ/mol

Reactant: OCC(CO)c1ccc(Cl)cc1
Product: C=C(CO)c1ccc(Cl)cc1.O
Barrier: 301 ± 4 kJ/mol
Reaction energy: +44 ± 4 kJ/mol

Reactant: OCC(CO)c1ccc(Cl)cc1
Product: OC[C@@H]1CO[C@@H]2CC(Cl)=CC=C12
Barrier: 355 ± 4 kJ/mol
Reaction energy: +98 ± 4 kJ/mol

Reactant: OCC(CO)c1ccc(Cl)cc1
Product: OC[C@@H]1CO[C@H]2C=C(Cl)C=C[C@H]12
Barrier: 373 ± 4 kJ/mol
Reaction energy: +132 ± 4 kJ/mol

Reactant: OCC(CO)c1ccc(Cl)cc1
Product: C=O.OCCc1ccc(Cl)cc1
Barrier: 395 ± 4 kJ/mol
Reaction energy: +81 ± 4 kJ/mol

---

Reactant: OCC(CO)C(F)(F)F
Product: C=CC(F)(F)F.C=O.O
Barrier: 282 ± 3 kJ/mol
Reaction energy: +142 ± 3 kJ/mol

Reactant: OCC(CO)C(F)(F)F
Product: C=C(CO)C(F)(F)F.O
Barrier: 290 ± 3 kJ/mol
Reaction energy: +61 ± 3 kJ/mol

Reactant: OCC(CO)C(F)(F)F
Product: F.OCC(CO)=C(F)F
Barrier: 303 ± 3 kJ/mol
Reaction energy: +131 ± 3 kJ/mol

Reactant: OCC(CO)C(F)(F)F
Product: O=CC(CO)C(F)(F)F.[H][H]
Barrier: 310 ± 3 kJ/mol
Reaction energy: +119 ± 3 kJ/mol

Reactant: OCC(CO)C(F)(F)F
Product: FC(F)(F)C1COC1.O
Barrier: 354 ± 3 kJ/mol
Reaction energy: +95 ± 3 kJ/mol

Reactant: OCC(CO)C(F)(F)F
Product: C=O.OCCC(F)(F)F
Barrier: 412 ± 3 kJ/mol
Reaction energy: +78 ± 3 kJ/mol

Reactant: OCC(CO)C(F)(F)F
Product: OCC(O)CC(F)(F)F
Barrier: 475 ± 3 kJ/mol
Reaction energy: -17 ± 3 kJ/mol

---

Reactant: OCC(Cl)CO
Product: Cl.O/C=C/CO
Barrier: 238 ± 2 kJ/mol
Reaction energy: +72 ± 2 kJ/mol

Reactant: OCC(Cl)CO
Product: Cl.OCC1CO1
Barrier: 248 ± 2 kJ/mol
Reaction energy: +127 ± 2 kJ/mol

Reactant: OCC(Cl)CO
Product: OCC(O)CCl
Barrier: 250 ± 2 kJ/mol
Reaction energy: -5 ± 2 kJ/mol

Reactant: OCC(Cl)CO
Product: Cl.O=CCCO
Barrier: 250 ± 2 kJ/mol
Reaction energy: +31 ± 2 kJ/mol

Reactant: OCC(Cl)CO
Product: Cl.O/C=C\CO
Barrier: 256 ± 2 kJ/mol
Reaction energy: +62 ± 2 kJ/mol

Reactant: OCC(Cl)CO
Product: OCCC(O)Cl
Barrier: 289 ± 2 kJ/mol
Reaction energy: -12 ± 2 kJ/mol

Reactant: OCC(Cl)CO
Product: C=C(Cl)CO.O
Barrier: 308 ± 2 kJ/mol
Reaction energy: +58 ± 2 kJ/mol

Reactant: OCC(Cl)CO
Product: ClC1COC1.O
Barrier: 340 ± 2 kJ/mol
Reaction energy: +108 ± 2 kJ/mol

Reactant: OCC(Cl)CO
Product: O=CC(Cl)CO.[H][H]
Barrier: 394 ± 2 kJ/mol
Reaction energy: +113 ± 2 kJ/mol

Reactant: OCC(Cl)CO
Product: C=O.OCCCl
Barrier: 416 ± 2 kJ/mol
Reaction energy: +88 ± 2 kJ/mol

---

Reactant: OCC(CO)Oc1ccccc1
Product: OC[C@@H]1CO[C@]2(C=CC=CC2)O1
Barrier: 273 ± 2 kJ/mol
Reaction energy: +71 ± 2 kJ/mol

Reactant: OCC(CO)Oc1ccccc1
Product: O/C=C\CO.Oc1ccccc1
Barrier: 300 ± 2 kJ/mol
Reaction energy: +42 ± 2 kJ/mol

Reactant: OCC(CO)Oc1ccccc1
Product: C=O.OCCOc1ccccc1
Barrier: 414 ± 2 kJ/mol
Reaction energy: +82 ± 2 kJ/mol

---

Reactant: O=C(O)CC(CO)CO
Product: OCC1COC(O)(O)C1
Barrier: 197 ± 2 kJ/mol
Reaction energy: +44 ± 2 kJ/mol

Reactant: O=C(O)CC(CO)CO
Product: O.O=C1CC(CO)CO1
Barrier: 212 ± 2 kJ/mol
Reaction energy: +36 ± 2 kJ/mol

Reactant: O=C(O)CC(CO)CO
Product: C=C(CO)CC(=O)O.O
Barrier: 319 ± 2 kJ/mol
Reaction energy: +61 ± 2 kJ/mol

Reactant: O=C(O)CC(CO)CO
Product: CC(CO)CO.O=C=O
Barrier: 327 ± 2 kJ/mol
Reaction energy: -12 ± 2 kJ/mol

Reactant: O=C(O)CC(CO)CO
Product: OCC(C=C(O)O)CO
Barrier: 329 ± 2 kJ/mol
Reaction energy: +105 ± 2 kJ/mol

Reactant: O=C(O)CC(CO)CO
Product: O.O=C=CC(CO)CO
Barrier: 340 ± 2 kJ/mol
Reaction energy: +170 ± 2 kJ/mol

Reactant: O=C(O)CC(CO)CO
Product: C=O.O=C(O)CCCO
Barrier: 412 ± 2 kJ/mol
Reaction energy: +90 ± 2 kJ/mol

Reactant: O=C(O)CC(CO)CO
Product: OC[C@@H]1CC(O)(O)[C@H]1O
Barrier: 418 ± 2 kJ/mol
Reaction energy: +111 ± 2 kJ/mol

---

Reactant: C#CC(CO)CO
Product: C=C=CCO.C=O
Barrier: 197 ± 1 kJ/mol
Reaction energy: +83 ± 1 kJ/mol

Reactant: C#CC(CO)CO
Product: C#CC(=C)CO.O
Barrier: 280 ± 1 kJ/mol
Reaction energy: +44 ± 1 kJ/mol

Reactant: C#CC(CO)CO
Product: C=C1OCC1CO
Barrier: 336 ± 1 kJ/mol
Reaction energy: -33 ± 1 kJ/mol

Reactant: C#CC(CO)CO
Product: C#CC(C=O)CO.[H][H]
Barrier: 397 ± 1 kJ/mol
Reaction energy: +104 ± 1 kJ/mol

---

Reactant: O=C(O)C(CO)CO
Product: C=O.OCC=C(O)O
Barrier: 200 ± 1 kJ/mol
Reaction energy: +176 ± 1 kJ/mol

Reactant: O=C(O)C(CO)CO
Product: O.O=C1OCC1CO
Barrier: 240 ± 1 kJ/mol
Reaction energy: +87 ± 1 kJ/mol

Reactant: O=C(O)C(CO)CO
Product: C=C(CO)C(=O)O.O
Barrier: 257 ± 1 kJ/mol
Reaction energy: +43 ± 1 kJ/mol

Reactant: O=C(O)C(CO)CO
Product: O=C=O.OCCCO
Barrier: 325 ± 1 kJ/mol
Reaction energy: -20 ± 1 kJ/mol

Reactant: O=C(O)C(CO)CO
Product: OCC(CO)=C(O)O
Barrier: 325 ± 1 kJ/mol
Reaction energy: +92 ± 1 kJ/mol

Reactant: O=C(O)C(CO)CO
Product: O=CC(CO)C(=O)O.[H][H]
Barrier: 390 ± 1 kJ/mol
Reaction energy: +109 ± 1 kJ/mol

Reactant: O=C(O)C(CO)CO
Product: C=O.O=C(O)CCO
Barrier: 397 ± 1 kJ/mol
Reaction energy: +75 ± 1 kJ/mol

---

Reactant: OCC(F)CO
Product: F.O/C=C/CO
Barrier: 251 ± 2 kJ/mol
Reaction energy: +48 ± 2 kJ/mol

Reactant: OCC(F)CO
Product: F.O=CCCO
Barrier: 275 ± 2 kJ/mol
Reaction energy: +7 ± 2 kJ/mol

Reactant: OCC(F)CO
Product: F.O/C=C\CO
Barrier: 278 ± 2 kJ/mol
Reaction energy: +39 ± 2 kJ/mol

Reactant: OCC(F)CO
Product: C=C(F)CO.O
Barrier: 321 ± 2 kJ/mol
Reaction energy: +54 ± 2 kJ/mol

Reactant: OCC(F)CO
Product: FC1COC1.O
Barrier: 344 ± 2 kJ/mol
Reaction energy: +105 ± 2 kJ/mol

Reactant: OCC(F)CO
Product: O=CC(F)CO.[H][H]
Barrier: 397 ± 2 kJ/mol
Reaction energy: +118 ± 2 kJ/mol

Reactant: OCC(F)CO
Product: O/C=C(\F)CO.[H][H]
Barrier: 445 ± 2 kJ/mol
Reaction energy: +146 ± 2 kJ/mol

Reactant: OCC(F)CO
Product: OCCC(O)F
Barrier: 465 ± 2 kJ/mol
Reaction energy: -37 ± 2 kJ/mol

Reactant: OCC(F)CO
Product: O[C@@H]1OC[C@H]1F.[H][H]
Barrier: 476 ± 2 kJ/mol
Reaction energy: +165 ± 2 kJ/mol